Calculated reactions (electronic energies, gas phase; products apart; ±0.8 kcal/mol)

CC(=O)OC[C:1](N)([OH:2])[S:3](C)(=O)=[O:4] → CC(=O)OC[C:1](N)=[O:2].C[S:3](=O)[OH:4] (fragmentation): broken C1–S3, O2–H5; formed O4–H5; ΔE +5.1 kcal/mol, activation energy 21.6 kcal/mol

CC(=O)OC[C:1](S(C)(=O)=O)([OH:2])[NH2:3] → CC(=O)OC[C:1](S(C)(=O)=O)=[O:2].[NH3:3] (loss of ammonia): broken C1–N3, O2–H4; formed N3–H4; ΔE +18.1 kcal/mol, activation energy 38.8 kcal/mol

CS(=O)(=O)C(N)(CO[C:2](C)=[O:3])[OH:1] → CS(=O)(=O)[C@]1(N)CO[C@:2](C)([OH:3])[O:1]1 (rearrangement): broken O1–H4; formed O1–C2, O3–H4; ΔE +5.8 kcal/mol, activation energy 46.8 kcal/mol

CC(=O)OC[C:1](S(C)(=O)=O)([OH:2])[NH2:3] → CC(=O)OC[C:1](S(C)(=O)=O)=[NH:3].[OH2:2] (loss of water): broken C1–O2, N3–H4; formed O2–H4; ΔE +19.4 kcal/mol, activation energy 67.6 kcal/mol

CS(=O)(=O)C(N)(O)COC([CH3:1])=[O:2] → CS(=O)(=O)C(N)(O)COC(=[CH2:1])[OH:2] ([1,3] hydrogen shift): broken C1–H3; formed O2–H3; ΔE +27.7 kcal/mol, activation energy 78.0 kcal/mol

* * *

C[C:1](c1ccc(F)cc1)([OH:2])[NH2:3] → C[C:1](c1ccc(F)cc1)=[O:2].[NH3:3] (loss of ammonia): broken C1–N3, O2–H4; formed N3–H4; ΔE +4.0 kcal/mol, activation energy 39.3 kcal/mol

C[C:1](c1ccc(F)cc1)([OH:2])[NH2:3] → C[C:1](c1ccc(F)cc1)=[NH:3].[OH2:2] (loss of water): broken C1–O2, N3–H4; formed O2–H4; ΔE +8.7 kcal/mol, activation energy 53.1 kcal/mol

N[C:1](c1ccc(F)cc1)([OH:2])[CH3:3] → N[C:1](c1ccc(F)cc1)=[O:2].[CH4:3] (loss of methane): broken C1–C3, O2–H4; formed C3–H4; ΔE -6.2 kcal/mol, activation energy 76.0 kcal/mol

CC(O)(c1ccc(F)[cH:3][cH:2]1)[NH2:1] → C[C@@]1(O)C2=CC=C(F)[CH2:3][C@@H:2]2[NH:1]1 (rearrangement): broken N1–H4; formed N1–C2, C3–H4; ΔE +43.2 kcal/mol, activation energy 102.6 kcal/mol

* * *

CC(C)(C)C[C:1](CN)([OH:2])[NH2:3] → CC(C)(C)C[C:1](CN)=[NH:3].[OH2:2] (loss of water): broken C1–O2, N3–H4; formed O2–H4; ΔE +9.8 kcal/mol, activation energy 50.6 kcal/mol

CC(C)(C)[CH2:3][C:1](N)(CN)[OH:2] → CC(C)(C)[CH3:3].NC[C:1](N)=[O:2] (fragmentation): broken C1–C3, O2–H4; formed C3–H4; ΔE -6.9 kcal/mol, activation energy 77.7 kcal/mol

C[C:2](C)([CH2:1]C(N)(O)CN)[CH3:3] → C[C:2](C)=[CH:1]C(N)(O)CN.[CH4:3] (loss of methane): broken C1–H4, C2–C3; formed C3–H4; ΔE +17.7 kcal/mol, activation energy 110.5 kcal/mol